Computed reactions, easiest found (gas phase, no zero-point energy; from a machine-learned potential, ±2 kJ/mol)

Start: Cn1[nH][nH]cco1

| product | barrier (kJ/mol) | reaction energy (kJ/mol) | kind |
|---|---|---|---|
| C=NO/C=C\NN | 199 | -46 |  |